Ring opening: 6 computed examples (gas phase, electronic energies)

(barrier, reaction energy; kcal/mol)
- CCP12=C(F)C1=C2NC → CCP1=C(F)C=1[C]NC: 1.5 ± 0.6, -8.6 ± 0.6
- NC(Cl)C1=CC=CNO1 → N=C/C=C\C(=O)C(N)Cl: 10.4 ± 0.6, -40.1 ± 0.6
- CNC1=C=CC1=C=O → C#CC(=C=C=O)NC: 12.3 ± 0.6, -44.1 ± 0.6
- OC12C=CN1C2 → OC1=CC=NC1: 12.9 ± 0.4, -55.4 ± 0.4
- COC1(O)C=C(N)N1 → CO/C(O)=C\C(=N)N: 24.5 ± 0.6, -20.1 ± 0.6
- N[C@]1(F)C=C[C@@H]2N[C@@H]21 → NC1(F)C=C[CH-][NH+]=C1: 51.4 ± 2.1, -2.2 ± 0.6